Calculated reactions (gas phase, electronic energies; relative to separate molecules; from a machine-learned potential, ±0.8 kcal/mol)

# CC(=O)CF.c1c[nH]cn1

| product | barrier (kcal/mol) |
|---|---|
| C[C@@](O)(CF)[C@H]1C=NC=N1 | 39 |
| C=C(CF)OC1CNC=N1 | 49 |
| C/C(=C\F)OC1CNC=N1 | 51 |
| CC(O)(CF)n1ccnc1 | 53 |
| CC(=O)[C@@H](F)[C@@H]1N=CCN1 | 62 |

* * *

# CCC(C)=O.c1c[nH]cn1

| product | barrier (kcal/mol) |
|---|---|
| CC[C@@](C)(O)[C@@H]1C=NC=N1 | 39 |
| C=C(CC)OC1CN=CN1 | 50 |
| C=C(CC)OC1CNC=N1 | 52 |
| CCC(C)(O)c1c[nH]cn1 | 73 |

* * *

# CC(=O)C(C)C.c1c[nH]cn1

| product | barrier (kcal/mol) |
|---|---|
| CC(C)[C@@](C)(O)[C@@H]1C=NC=N1 | 43 |
| CC(C)=C(C)OC1CNC=N1 | 50 |
| CC(C)C(=O)CC1N=CCN1 | 64 |
| CC(C)C(C)(O)c1cnc[nH]1 | 67 |
| CC(C)C(=O)CC1C=NCN1 | 67 |

* * *

# CC(=O)C(C)=O.c1c[nH]cn1

| product | barrier (kcal/mol) |
|---|---|
| CC(=O)[C@@](C)(O)[C@@H]1C=NC=N1 | 36 |
| CC(=O)[C@@](C)(O)[C@H]1C=NC=N1 | 36 |
| CC(=O)C(C)(O)n1ccnc1 | 53 |
| C=C(OC1C=NCN1)C(C)=O | 55 |

* * *

# CC(=O)S(C)(=O)=O.c1c[nH]cn1

| product | barrier (kcal/mol) |
|---|---|
| C[C@@](O)([C@@H]1C=NC=N1)S(C)(=O)=O | 40 |
| CC(O)(n1ccnc1)S(C)(=O)=O | 51 |
| C=S(=O)(OC1CN=CN1)C(C)=O | 63 |
| CC(=O)S1(C)(=O)OC2N=CC1N2 | 73 |
| CC1=S(C)(=O)OC2NC=NC2O1 | 79 |

* * *

# COCC(C)=O.c1c[nH]cn1

| product | barrier (kcal/mol) |
|---|---|
| COC[C@@]1(C)O[C@@H]2C=N[C@H]1N2 | 29 |
| COC[C@@](C)(O)[C@@H]1C=NC=N1 | 39 |
| CC(=O)COCC1N=CCN1 | 76 |
| COCC(C)(O)c1c[nH]cn1 | 82 |